Computed reactions, easiest found (gas phase, electronic energies; products apart; machine-learned potential, ±0.9 kcal/mol)

From C=CC(CCl)OC(=O)COC(C)=O
1. CC(=O)OCC(=O)OC/C=C/CCl; barrier 42.0 kcal/mol   ΔE 0.2 kcal/mol
2. CC(=O)OCC(=O)OC/C=C\CCl; barrier 47.2 kcal/mol   ΔE 1.6 kcal/mol
3. C=C/C=C\Cl.CC(=O)OCC(=O)O; barrier 56.4 kcal/mol   ΔE 11.8 kcal/mol
4. CC(=O)O/C=C1/O[C@@H](C)[C@@H](CCl)O1; barrier 61.2 kcal/mol   ΔE 14.7 kcal/mol
5. C=C[C@@H](CCl)O[C@]1(O)COC(=C)O1; barrier 64.8 kcal/mol   ΔE 32.9 kcal/mol
6. C=CC(=C)OC(=O)COC(C)=O.Cl; barrier 69.8 kcal/mol   ΔE 16.2 kcal/mol
7. CC(=O)OCC1(O)CC=C(CCl)O1; barrier 75.8 kcal/mol   ΔE -1.7 kcal/mol
8. C=CC(CCl)O/C(O)=C\OC(C)=O; barrier 76.4 kcal/mol   ΔE 30.0 kcal/mol
9. C=CC(=O)CCl.CC(=O)OCC=O; barrier 76.6 kcal/mol   ΔE 27.1 kcal/mol
10. C=CC(CCl)OC(=O)COC(=C)O; barrier 79.7 kcal/mol   ΔE 27.9 kcal/mol